Isomers by computed energy, kcal/mol (electronic energies, gas phase; best shapes found; from a machine-learned potential)

| isomer | energy |
|---|---|
| CC1=NN[Si@H](O)[Si@@]1(N)CC#N | 0.0 |
| C=C(N=N)[Si@]1(N)CC=N[Si@H]1O | 33.3 ± 0.8 |
| C=C(N=N)[Si](N)(CC#N)[SiH2]O | 38.1 ± 0.8 |
| C=C(N=N)[Si]1(N)CC(=N)O[SiH2]1 | 50.3 ± 0.8 |

| isomer | energy |
|---|---|
| COC(=O)CCOC=O | 0.0 |
| COC1CCOC(=O)O1 | 8.5 ± 0.4 |
| COC(=O)OCCC=O | 8.6 ± 0.4 |
| O[C@]12CO[C@H](CCO1)O2 | 14.2 ± 0.4 |
| C=CC(OC)OC(=O)O | 14.2 ± 0.4 |
| CO/C=C/COC(=O)O | 16.5 ± 0.4 |
| CO/C=C\COC(=O)O | 17.3 ± 0.4 |
| COC(CC=O)OC=O | 20.2 ± 0.4 |

| isomer | energy |
|---|---|
| C[C@H]1NCC[C@H]2OC[C@@H]12 | 0.0 |
| C/C=N\C/C=C/CCO | 5.5 ± 0.6 |
| C/C=N\CC/C=C/CO | 6.1 ± 0.6 |
| C/C=N\CCC1CCO1 | 13.5 ± 0.6 |

| isomer | energy |
|---|---|
| O=c1ccn(CF)cc1 | 0.0 |
| OC1=C=CN(CF)C=C1 | 43.0 ± 0.7 |
| [O-]C1=C=C[N+](CF)=CC1 | 80.4 ± 0.7 |